Ring opening, calculated (gas phase, no zero-point energy; from a machine-learned potential)

(barrier, reaction energy; kcal/mol)
- B[C@H](C)[C@@]1(C)C=C(C)C1 → BC(C)/C(C)=C/C(=C)C: 39.2 ± 0.6, -10.8 ± 0.6
- C=CC1(C)C=CC1=C → C=C=C/C=C(\C)C=C: 38.7 ± 0.3, -2.6 ± 0.4
- COB1CC1(C)S → C=[B-](OC)C(C)=[SH+]: 18.1 ± 0.5, 13.0 ± 2.1
- CCNC1=C=C=COC1 → C=C(C#CC=O)NCC: 8.9 ± 0.6, -51.2 ± 0.6
- O=NC12CNN=C1C2 → [O-]/N=C1/CC#[N+]NC1: 5.0 ± 0.7, -2.0 ± 2.1
- CNCC1=CCN1C → C=C/C(CNC)=N/C: 30.8 ± 0.6, -16.0 ± 0.6